Computed barriers for different R in [R]C=NOC(=O)CP(C)C (gas phase, no zero-point energy; products apart; lowest routes found; machine-learned potential, ±0.8 kcal/mol)

R = methylsulfonyl: CP(C)CC(=O)O/N=C/S(C)(=O)=O → CP(C)CC(=O)O.CS(=O)(=O)C#N

| R | barrier (kcal/mol) | reaction energy (kcal/mol) |
|---|---|---|
| silyl | 25 | -42 |
| carbamoyl | 40 | -26 |
| methylsulfonyl | 38 | -23 |
| H | 36 | -33 |
| aminomethyl | 38 | -34 |
| dihydroxyboryl | 33 | -36 |